Calculated relative energies of isomers, kcal/mol (electronic energies, gas phase; best shapes found; machine-learned potential, ±0.7 kcal/mol)

| isomer | energy |
|---|---|
| CC(=N)/C(=C\N)CS | 0.0 |
| C/C(N)=C(/C=N)CS | 0.5 |
| C/C(N)=C1\CSC1N | 6.6 |

| isomer | energy |
|---|---|
| CC1=C(S)[C@@H](P)[C@@H](F)C1(Br)Br | 0.0 |
| C[C@@]1(C=S)PC[C@H](F)C1(Br)Br | 2.9 |
| CC(=C=S)C(Br)(Br)C(F)CP | 23.6 |